Calculated relative energies of isomers, kJ/mol (electronic energies, gas phase; best shapes found)

C=CC(=C)C(=C)C  0
C=CC1=C(C)CC1  15 ± 1
C/C=C1\CC=C1C  24 ± 1
C=C1CC/C1=C/C  28 ± 1
CC12CC=C1CC2  158 ± 1

---

C[C@]1(Cl)C=CO[C@@H]1N  0
C/C(=C/C=O)C(N)Cl  13 ± 2
CC(Cl)(C=N)CC=O  14 ± 2
CC(Cl)(C=N)/C=C\O  47 ± 2

---

C[C@@]1(N)[C@@H](O)CO[C@H]1O  0
C[C@@]1(N)[C@@H](O)CO[C@@H]1O  8 ± 3
C[C@](N)(CO)[C@@H](O)C=O  22 ± 3
C[C@](N)(C=O)[C@@H](O)CO  28 ± 3
CC([NH3+])(C=O)[C-](O)CO  286 ± 3

---

CC1=CCC(C(N)=O)C1=O  0
C=C1C(O)=CCC1C(N)=O  82 ± 3
C=C1C(=O)CCC1C(=N)O  94 ± 3
C=C1C(=O)[C@H]2C[C@@H]1[C@@]2(N)O  202 ± 3